[R]CC(=O)C=C: computed barriers against R (gas phase, electronic energies; closed-shell steps only; lowest routes found; machine-learned potential)

R = methoxycarbonyl: C=CC(=O)CC(=O)OC → COC(=O)[C@H]1C(=O)[C@H]1C

R,barrier / kcal/mol,reaction energy / kcal/mol
phenyl,76 ± 2,+22 ± 1
methoxycarbonyl,73 ± 2,+22 ± 1
isopropenyl,76 ± 2,+22 ± 1
H,76 ± 1,+25 ± 1
difluoromethyl,77 ± 2,+25 ± 1
2-thienyl,75 ± 2,+21 ± 1
vinyl,76 ± 2,+22 ± 1
cyano,73 ± 2,+22 ± 1
4-(trifluoromethyl)phenyl,70 ± 2,+22 ± 1
4-pyridyl,71 ± 2,+22 ± 1